Isomers, calculated energies in eV (gas phase, no zero-point energy; best shapes found; ±0.02 eV)

| isomer | energy |
|---|---|
| N/C=C\C(F)C(N)=O | 0.00 |
| NC(=O)[C@@]1(F)C[C@H]1N | 0.52 |
| N/C=C\C(F)=C(\N)O | 1.07 |
| N=CC/C(F)=C(/N)O | 1.09 |
| N=CC/C(F)=C(/[NH3+])[O-] | 2.16 |

---

| isomer | energy |
|---|---|
| CC(CO)NC=N | 0.00 |
| CC1CONCN1 | 1.74 |
| C=NOCC(C)N | 1.93 |
| C=C(C)NCNO | 1.98 |
| CC1C[NH+]([O-])CN1 | 2.29 |
| C=CCONCN | 2.43 |